[R]c1cc(CC#N)[nH]n1 ([1,5] hydrogen shift): calculated barriers for 6 substituents R (electronic energies, gas phase; lowest routes found; from a machine-learned potential, ±3 kJ/mol)

R = silyl: N#CCc1cc([SiH3])n[nH]1 → N#CCc1cc([SiH3])[nH]n1

| R | barrier (kJ/mol) | reaction energy (kJ/mol) |
|---|---|---|
| H | 207 | -7 |
| isopropyl | 212 | -6 |
| silyl | 212 | -12 |
| trifluoromethyl | 221 | -1 |
| methoxymethyl | 222 | -8 |
| dihydroxyboryl | 223 | -23 |